Lowest calculated barriers found (gas phase, no zero-point energy; products apart; machine-learned potential)

From C/C(CC=S)=C(/F)CCN

| product | barrier (kJ/mol) | reaction energy (kJ/mol) | kind |
|---|---|---|---|
| C=C(F)C(C)CC=S.C=N | 224 ± 3 | 102 ± 3 |  |
| C=C1CCSC1(F)CCN | 242 ± 9 | -59 ± 3 |  |
| CC(=C=CCN)CC=S.F | 312 ± 3 | 113 ± 3 | loss of hydrogen fluoride |